Calculated reaction energies (gas phase, electronic energies; products apart; closed-shell steps only; from a machine-learned potential, ±1 kcal/mol)

O=[c:1]1cc(-c2ccccc2)[nH:2][c:3](=O)[nH:4]1 → O=[C:1]=CC(c1ccccc1)=[NH:2].O=[C:3]=[NH:4] (retro-[4+2] cycloaddition): broken C1–N4, N2–C3; reaction energy 59.2 kcal/mol

O=c1[nH]c(-c2ccccc2)[cH:1]c(=O)[nH:2]1 → O=C1[CH2:1]C(c2ccccc2)=[NH+]C([O-])=[N:2]1 (hydrogen shift): broken N2–H3; formed C1–H3; reaction energy 41.1 kcal/mol